Easiest reactions found, calculated (gas phase, electronic energies; relative to the pair in contact; products in contact; ±0.4 kcal/mol)

reaction, barrier, reaction energy (kcal/mol)
C=CC=C.C=C[O-]>>C=C[CH-]CCC=O,15.0,0.4
C=CC=C.C=C[O-]>>C=COC/C=C\[CH2-],17.7,16.9
C=CC=C.C=C[O-]>>C=[C-]C=C.CC=O,31.2,26.7
C=C/C=C/Br.[OH-]>>C=C/C=[C-]/Br.O,0.7,-7.7
C=C/C=C/Br.[OH-]>>C=C/[C-]=C/Br.O,7.2,1.5
C=C/C=C/Br.[OH-]>>C=[C-]/C=C/Br.O,10.1,8.2
C=C/C=C/Br.[OH-]>>O.[CH-]=C/C=C/Br,13.5,12.8
C=C/C=C/CF.[Cl-]>>C=C/C=C/CCl.[F-],27.7,21.7
C=C/C=C/CF.[Cl-]>>C=CC(Cl)C=C.[F-],38.7,21.6
C=C/C=C/CF.[Cl-]>>C=C=CC=C.F.[Cl-],62.3,1.4
C=CC=C.[N-]=[N+]=[N-]>>C=CC1C[N-]N=N1,25.6,3.8
C=CC=C.[N-]=[N+]=[N-]>>C=CN=[N+]=[N-].[CH-]=C,79.8,72.5